Isomers by computed energy, kcal/mol (gas phase, no zero-point energy; best shapes found; from a machine-learned potential, ±0.3 kcal/mol)

isomer,energy
CCC(=O)C(=O)CC,0.0
CCC1OCCC1=O,4.6
C/C=C/C(=O)CCO,9.8
C=CC(=O)C(O)CC,11.9
CCC1OCC=C1O,16.7
CCC1=C(O)CCO1,17.1
CC[C@H]1OC[C@@H]1C=O,28.5

isomer,energy
Cc1ccc(-c2ccco2)o1,0.0
CC#CCC(=O)c1ccco1,31.0
CC1=C=CC(=O)C12CC=CO2,74.4